Isomers by computed energy, kcal/mol (gas phase, electronic energies; best shapes found; ±0.6 kcal/mol)

isomer,energy
C=C1N=C(S)C=C(C)O1,0.0
CC#CC(=S)NC(C)=O,7.4
CC#C/C(S)=N\C(C)=O,18.5
CC1=C=C(S)N=C(C)O1,34.4

---

isomer,energy
CN1CSC1=O,0.0
C=NC(=S)OC,22.4
COC1=NCS1,24.2

---

isomer,energy
CC(Cl)(CCCCl)ON,0.0
CCC(Cl)(CCCl)ON,0.3
CC(CCl)(CCCl)ON,3.9
CC(Cl)(CCCl)CON,6.0

---

isomer,energy
FC1CCOC=C1S,0.0
FC1CCOCC1=S,6.3
CCC(F)C(=S)C=O,6.9
C=C(S)C(F)CC=O,8.8
C=CC(F)C(=S)CO,16.2
F[C@H]1[C@H]2COC[C@@]12S,21.9
F/C=C/COCC=S,32.0

---

isomer,energy
CC(=C=C=C(N)F)/C=C/CN,0.0
C/N=C/CC(C)=C=C=C(N)F,2.8
CC(=C=C=C(N)F)CC1CN1,14.7

---

isomer,energy
O=C1CC(P)CCS1,0.0
CC(=O)SCCC=P,13.1
CCSC(=O)CC=P,14.1
OC1=CC(P)CCS1,14.1
PC1CCOC(=S)C1,14.6
O=C1CC(CCS)P1,18.5
C=CC(P)CC(O)=S,19.8
O=CCC(P)CC=S,27.4
O=C=CC(P)CCS,27.9
C=C(O)SCCC=P,35.1